Isomers, calculated energies in kcal/mol (electronic energies, gas phase; best shapes found; machine-learned potential, ±0.8 kcal/mol)

isomer,energy
C=CNC(=O)N(C)/C=C(/C)S,0
C=CNC(=O)S/C(C)=C\NC,4
C=C/N=C([O-])/[N+](C)=C\C(C)S,25